[1,6] hydrogen shift, calculated barrier (electronic energies, gas phase; from a machine-learned potential, ±0.7 kcal/mol)

(barrier; kcal/mol)
C/C=C\OC#CO>>C=C/C=[O+]\[C-]=C\O  44
NC#CCC(N)NPO>>N=C=[C-]CC([NH3+])NPO  45
N=C=C(N=C=C1[C@H]2N[C@@H]12)ON>>N#C/C(=N/[C][C@@H]1[C@H]2N[C@@H]12)ON  38
C/C(=C/N=C=O)N(C)P>>C/C(=C/N=C\[O-])[N+](C)=P  33